Isomers, calculated energies in kcal/mol (gas phase, electronic energies; best shapes found; ±0.6 kcal/mol)

CN(O)C(C)(F)N=P  0.0
CN(O)C(F)/C=N/P  5.3
C/[N+]([O-])=C(\F)CNP  5.8
CN(O)C1(F)CN1P  18.0

C=C/C=C\C(C)Oc1ccccc1  0.0
C=CCC(=C)COc1ccccc1  5.4
C=CC[C@@H]1C[C@H]1Oc1ccccc1  12.1